Lowest calculated barriers found (gas phase, electronic energies; machine-learned potential, ±0.6 kcal/mol)

reaction, barrier, reaction energy (kcal/mol)
NC1=CC=C(O)CO1>>C=C(O)/C=C\C(N)=O,22,-18
NC1=CC=C(O)CO1>>NC1C=CC(O)=CO1,52,5
NC1=CC=C(O)CO1>>N=C=C/C=C(/O)CO,62,22
NC1=CC=C(O)CO1>>N=C1CC=C(O)CO1,64,-1
NC1=CC=C(O)CO1>>NC1C=CC(=O)CO1,78,-5